Calculated reactions, lowest barriers found (gas phase, no zero-point energy; products apart; ±0.7 kcal/mol)

Reactant: C=C(OC(N)=O)C(N)NSC
Product: C=C(OC(N)=O)C([NH3+])[N-]SC
Reaction energy: +38 kcal/mol
Barrier: 47 kcal/mol

Reactant: C=C(OC(N)=O)C(N)NSC
Product: C=C(O)C(N)NSC.N=C=O
Reaction energy: +16 kcal/mol
Barrier: 53 kcal/mol

Reactant: C=C(OC(N)=O)C(N)NSC
Product: C=C(C=N)OC(N)=O.CSN
Reaction energy: +16 kcal/mol
Barrier: 57 kcal/mol

Reactant: C=C(OC(N)=O)C(N)NSC
Product: C=C(OC(N)=O)C(N)N.C=S
Reaction energy: +18 kcal/mol
Barrier: 59 kcal/mol

Reactant: C=C(OC(N)=O)C(N)NSC
Product: CSN[C@H]1N[C@]1(C)OC(N)=O
Reaction energy: +7 kcal/mol
Barrier: 75 kcal/mol

* * *

Reactant: NC1CSCC(=O)N1
Product: NC1CSCC(O)=N1
Reaction energy: +10 kcal/mol
Barrier: 43 kcal/mol

Reactant: NC1CSCC(=O)N1
Product: N=CCSCC(=N)O
Reaction energy: +25 kcal/mol
Barrier: 47 kcal/mol

Reactant: NC1CSCC(=O)N1
Product: [NH3+]C1CSCC([O-])=N1
Reaction energy: +45 kcal/mol
Barrier: 51 kcal/mol

Reactant: NC1CSCC(=O)N1
Product: N=CCSCC(N)=O
Reaction energy: +10 kcal/mol
Barrier: 57 kcal/mol

Reactant: NC1CSCC(=O)N1
Product: N=C(O)CS/C=C/N
Reaction energy: +22 kcal/mol
Barrier: 59 kcal/mol

Reactant: NC1CSCC(=O)N1
Product: N.O=C1CSC=CN1
Reaction energy: +12 kcal/mol
Barrier: 68 kcal/mol

* * *

Reactant: C#CC(C)(CN)P(O)OC
Product: C=C=C(C)CN.COP=O
Reaction energy: +3 kcal/mol
Barrier: 24 kcal/mol

Reactant: C#CC(C)(CN)P(O)OC
Product: C=C=C(C)P(O)OC.C=N
Reaction energy: +20 kcal/mol
Barrier: 45 kcal/mol

Reactant: C#CC(C)(CN)P(O)OC
Product: C#CC(C)CN.COP=O
Reaction energy: +4 kcal/mol
Barrier: 64 kcal/mol

* * *

Reactant: CC(=O)N[C@](C)(F)[C@@H](C)O
Product: C/C(O)=N\[C@](C)(F)[C@@H](C)O
Reaction energy: +12 kcal/mol
Barrier: 49 kcal/mol

Reactant: CC(=O)N[C@](C)(F)[C@@H](C)O
Product: CC(=O)/N=C(/C)C(C)O.F
Reaction energy: +21 kcal/mol
Barrier: 51 kcal/mol

Reactant: CC(=O)N[C@](C)(F)[C@@H](C)O
Product: C=C(O)N[C@](C)(F)[C@@H](C)O
Reaction energy: +28 kcal/mol
Barrier: 74 kcal/mol

Reactant: CC(=O)N[C@](C)(F)[C@@H](C)O
Product: C[C@@]1(O)C[C@@H](O)[C@@](C)(F)N1
Reaction energy: +8 kcal/mol
Barrier: 86 kcal/mol

Reactant: CC(=O)N[C@](C)(F)[C@@H](C)O
Product: C.C[C@@H](O)[C@@](C)(F)N=C=O
Reaction energy: +15 kcal/mol
Barrier: 87 kcal/mol

* * *

Reactant: NC1=C=CBCC1
Product: N=C1C=CBCC1
Reaction energy: -39 kcal/mol
Barrier: 28 kcal/mol

Reactant: NC1=C=CBCC1
Product: NC1=C2CB2CC1
Reaction energy: +14 kcal/mol
Barrier: 52 kcal/mol

Reactant: NC1=C=CBCC1
Product: B1CCC2=C(C1)N2
Reaction energy: +33 kcal/mol
Barrier: 78 kcal/mol

* * *

Reactant: C1C[C@H]2S[C@@H]2C1
Product: C1=[S+][CH-]CCC1
Reaction energy: -20 kcal/mol
Barrier: 15 kcal/mol